Loss of hydrogen sulfide: 6 computed examples (electronic energies, gas phase; products apart; closed-shell steps only; ±0.6 kcal/mol)

barrier, reaction energy in kcal/mol
- COC(O)(S)C1CNC1 → COC(=O)C1CNC1.S: 29.8, -6.7
- C=NC(C)(O)S → C=NC(C)=O.S: 37.0, 4.1
- C=C[C@@H](C)[C@@](C)(N)S → C=CC(C)C(C)=N.S: 39.4, 13.7
- C#CC(S)=C=C(C)O → C#CC#CC(C)=O.S: 40.2, 8.1
- C[C@@H]1CCN=C[C@@H]1S → CC1C=CN=CC1.S: 57.7, 18.2
- C/C(=C\Cl)C(C)CS → C=C(C)/C(C)=C/Cl.S: 74.0, 16.7